Computed reactions, easiest found (electronic energies, gas phase; products apart)

product, barrier, reaction energy (kJ/mol)

Start: C[C@H]1CC(=O)[C@@H]1CBr
C=CC.O=C=CCBr	205 ± 2	121 ± 2
C/C=C/CBr.C=C=O	221 ± 2	105 ± 2
C[C@H]1CC(=O)C[C@@H]1Br	235 ± 2	-83 ± 2
Br.C=C1C(=O)CC1C	244 ± 3	89 ± 2
C=CC(C)CC(=O)Br	265 ± 9	-23 ± 2
C[C@H]1CC(=O)[C@H](Br)C1	281 ± 2	-75 ± 2
CC1CC(O)=C1CBr	333 ± 2	53 ± 2